Calculated reactions, lowest barriers found (gas phase, electronic energies; relative to separate molecules; ±4 kJ/mol)

# CC(=O)N1SS1.C[C@@H]1NO[C@H]1C
1. CC(=O)N(S)SN1O[C@@H](C)[C@@H]1C; activation energy 93 kJ/mol   ΔE -129 kJ/mol